Computed barriers for different R in [R][SiH2]Cl with 1,3-butadiene (addition) (electronic energies, gas phase; relative to separate molecules; lowest routes found; machine-learned potential, ±0.02 eV)

R = mercapto: C=CC=C.S[SiH2]Cl → C/C=C\C[SiH](S)Cl

R,barrier relative to R = H / eV,reaction energy / eV
amino,0.03,-1.44
mercapto,-0.08,-1.47
isopropenyl,0.02,-1.40
hydroxymethyl,0.05,-1.44
vinyl,0.10,-1.41
propynyl,0.11,-1.43
H,0.00,-1.39
methoxycarbonyl,-0.01,-1.47
(R = H: 1.25 eV)